Isomers, calculated energies in kcal/mol (gas phase, electronic energies; best shapes found; ±0.6 kcal/mol)

| isomer | energy |
|---|---|
| O=C=NC1=CNC1=O | 0 |
| O=C=NC1=[C-][NH2+]C1=O | 40 |
| O=C=NC1=C(O)N=C1 | 41 |
| O=C=NC#CN[C]O | 50 |
| O=C=NC1=C2NC12O | 57 |

---

| isomer | energy |
|---|---|
| C[C@H](C=O)[C@@](C)(Cl)C#CN | 0 |
| C[C@](Cl)(C=C=N)[C@@]1(C)CO1 | 6 |
| C=C(CO)C(C)(Cl)C#CN | 14 |
| C[C@](Cl)(C#CN)[C@@]1(C)CO1 | 19 |